Calculated reaction energies (gas phase, electronic energies; products apart; closed-shell steps only; from a machine-learned potential, ±0.6 kcal/mol)

**CO/C=C\CCOCN**
- C=N.CO/C=C\CCO: reaction energy 18.3 kcal/mol
- COC1CCCOCN1: reaction energy -15.6 kcal/mol